Calculated reaction path (electronic energies, gas phase; machine-learned potential, ±0.6 kcal/mol)

C/N=C1/CBC1C → BC/C(C=C)=N/C

Reactant (Å):
C -1.760 1.590 -0.474
N -0.349 1.546 -0.819
C 0.293 0.501 -0.510
C 1.731 0.135 -0.842
B 1.254 -1.357 -0.641
C -0.084 -0.875 0.070
C -0.035 -0.924 1.604
H -2.111 0.713 0.076
H -2.344 1.688 -1.389
H -1.945 2.479 0.125
H 2.386 0.410 -0.005
H 2.169 0.527 -1.756
H 1.680 -2.421 -0.955
H -1.031 -1.285 -0.285
H -0.845 -0.334 2.032
H -0.127 -1.947 1.965
H 0.903 -0.515 1.985

Transition state (Å), 17.8 kcal/mol above it:
C -1.999 1.454 -0.937
N -0.550 1.519 -0.964
C 0.098 0.582 -0.412
C 1.592 0.343 -0.390
B 1.326 -1.171 0.124
C -0.348 -0.703 0.235
C 0.204 -0.957 1.516
H -2.399 0.569 -0.432
H -2.376 1.480 -1.958
H -2.376 2.342 -0.430
H 2.147 1.004 0.276
H 2.011 0.433 -1.390
H 1.471 -2.228 -0.397
H -1.100 -1.369 -0.157
H 0.512 -0.138 2.150
H -0.109 -1.853 2.034
H 1.683 -1.377 1.316

Product (Å), at +2.4 kcal/mol:
C -1.787 0.821 -1.705
N -0.403 0.900 -1.278
C -0.021 0.406 -0.160
C 1.442 0.461 0.165
B 2.215 -0.884 0.018
C -0.895 -0.245 0.834
C -0.443 -0.844 1.943
H -2.380 0.036 -1.232
H -1.798 0.654 -2.779
H -2.271 1.783 -1.524
H 1.632 0.947 1.124
H 1.917 1.095 -0.598
H 1.775 -1.763 -0.655
H -1.961 -0.223 0.665
H 0.609 -0.888 2.190
H -1.126 -1.305 2.641
H 3.281 -1.020 0.533

Changing bonds at start, saddle and product (Å; atoms numbered as listed): B5–C6 1.59, 1.74, 3.28; C7–H17 1.09, 1.55, 3.99; B5–H17 2.78, 1.26, 1.19


O=[N+]([O-])[C@@H]1C[C@@H]2CCC[C@H]1C2 → O=NO[C@@H]1C[C@@H]2CCC[C@H]1C2 ([1,2] shift of a group)

Reactant (Å):
C 1.015 0.785 -0.958
C -0.283 1.529 -0.636
C -0.597 1.532 0.861
C -0.401 0.141 1.467
C 1.066 -0.268 1.306
C 1.137 -0.540 -0.198
C -0.095 -1.449 -0.354
C -1.140 -0.941 0.653
N -0.551 -1.515 -1.787
O -1.696 -1.211 -2.078
O 0.295 -1.887 -2.587
H 1.875 1.396 -0.673
H 1.093 0.613 -2.031
H -1.109 1.060 -1.171
H -0.225 2.552 -1.011
H -1.623 1.871 1.020
H 0.057 2.235 1.382
H -0.720 0.140 2.509
H 1.764 0.508 1.621
H 1.284 -1.175 1.873
H 2.042 -1.061 -0.503
H 0.190 -2.480 -0.150
H -2.020 -0.559 0.142
H -1.461 -1.761 1.292

Transition state (Å), 64.0 kcal/mol above it:
C 1.120 0.689 -0.862
C -0.153 1.501 -0.630
C -0.529 1.568 0.851
C -0.442 0.188 1.506
C 0.999 -0.333 1.410
C 1.108 -0.641 -0.097
C -0.153 -1.455 -0.233
C -1.214 -0.863 0.686
N -0.318 -1.448 -2.264
O -1.478 -1.771 -1.798
O -0.270 -0.962 -3.368
H 1.990 1.247 -0.509
H 1.258 0.503 -1.925
H -0.970 1.047 -1.196
H -0.027 2.505 -1.035
H -1.538 1.970 0.959
H 0.146 2.248 1.378
H -0.797 0.234 2.535
H 1.745 0.398 1.719
H 1.129 -1.234 2.013
H 1.978 -1.237 -0.368
H -0.030 -2.526 -0.222
H -2.050 -0.445 0.134
H -1.606 -1.666 1.310

Product (Å), at +2.3 kcal/mol:
C 1.074 0.881 -0.784
C -0.218 1.647 -0.495
C -0.631 1.562 0.976
C -0.513 0.132 1.506
C 0.953 -0.314 1.407
C 1.104 -0.490 -0.105
C -0.138 -1.338 -0.414
C -1.222 -0.875 0.582
N -0.140 -2.280 -2.545
O -0.596 -1.191 -1.769
O -0.452 -2.156 -3.669
H 1.933 1.446 -0.413
H 1.203 0.774 -1.861
H -1.016 1.238 -1.116
H -0.105 2.691 -0.791
H -1.654 1.923 1.094
H 0.008 2.211 1.582
H -0.893 0.080 2.525
H 1.650 0.418 1.816
H 1.107 -1.261 1.927
H 2.013 -1.022 -0.385
H 0.094 -2.392 -0.272
H -2.066 -0.436 0.051
H -1.598 -1.728 1.146

Changing bonds at start, saddle and product (Å; atoms numbered as listed): C7–N9 1.51, 2.04, 2.33; C7–O10 2.37, 2.08, 1.44


C/N=C/C/C(C)=N/C → C/N=C/C=C(/C)NC ([1,3] hydrogen shift)

Reactant (Å):
C 0.142 -1.942 2.916
N 0.592 -0.748 2.228
C 0.873 -0.866 0.996
C 1.329 0.299 0.170
C 0.250 0.699 -0.806
C -0.999 1.305 -0.222
N 0.448 0.482 -2.046
C -0.609 0.861 -2.970
H 0.112 -2.826 2.270
H -0.852 -1.763 3.324
H 0.807 -2.136 3.757
H 0.769 -1.824 0.472
H 2.215 0.024 -0.401
H 1.556 1.126 0.842
H -1.178 2.293 -0.645
H -1.870 0.692 -0.459
H -0.923 1.391 0.858
H -0.330 0.553 -3.974
H -0.759 1.944 -2.974
H -1.565 0.394 -2.717

Transition state (Å), 58.5 kcal/mol above it:
C 0.560 -2.417 2.697
N 0.881 -1.055 2.325
C 0.583 -0.699 1.138
C 0.908 0.612 0.586
C 0.020 1.084 -0.468
C -1.185 1.951 -0.355
N 0.453 0.548 -1.576
C -0.321 0.455 -2.808
H 0.053 -2.974 1.898
H -0.079 -2.414 3.579
H 1.475 -2.949 2.964
H 0.085 -1.402 0.448
H 1.389 0.121 -0.813
H 1.239 1.322 1.338
H -1.306 2.609 -1.215
H -2.071 1.314 -0.290
H -1.137 2.539 0.556
H 0.312 0.051 -3.591
H -0.657 1.449 -3.107
H -1.193 -0.187 -2.687

Product (Å), at -0.3 kcal/mol:
C 1.608 -2.419 2.533
N 1.125 -1.068 2.353
C 0.681 -0.766 1.194
C 0.145 0.542 0.895
C -0.287 0.959 -0.318
C -0.867 2.329 -0.490
N -0.166 0.215 -1.481
C -1.148 0.344 -2.543
H 1.525 -3.030 1.626
H 1.048 -2.898 3.336
H 2.654 -2.391 2.843
H 0.691 -1.525 0.399
H 0.127 -0.735 -1.330
H 0.104 1.235 1.723
H -0.326 2.884 -1.257
H -1.912 2.282 -0.795
H -0.810 2.875 0.446
H -0.859 -0.317 -3.356
H -1.158 1.359 -2.930
H -2.163 0.083 -2.228

Bond lengths, start to saddle to product (Å; atoms in order): C4–H13 1.09, 1.56, 2.57; N7–H13 2.46, 1.28, 1.01